Calculated reaction energies (gas phase, electronic energies; products apart; closed-shell steps only)

# O=[N+]([O-])CC=S
  C=CSON=O   energy change +33 ± 2 kJ/mol
  [O-][N+]([O-])=CC=[SH+]   energy change -13 ± 2 kJ/mol
  O=NCC=S=O   energy change -2 ± 2 kJ/mol
  C=[N+]([O-])OC=S   energy change +58 ± 2 kJ/mol
  [O-][N+]1=CC(S)O1   energy change +81 ± 2 kJ/mol
  O=NOCC=S   energy change +4 ± 2 kJ/mol
# FC(F)(F)c1ccc(CC(=S)S)cc1
  C=C1C=CC(C(F)(F)F)=CC1.S=C=S   energy change +108 ± 4 kJ/mol
  FC(F)(F)C1=CCC2(C=C1)CC(=S)S2   energy change +102 ± 4 kJ/mol
  FC(F)(F)C1=CC2SC(=S)CC2=CC1   energy change +54 ± 4 kJ/mol
  FC(F)(F)C1=C[C@H]2SC(=S)C[C@@H]2C=C1   energy change +70 ± 4 kJ/mol
  Cc1ccc(C(F)(F)F)cc1.S=C=S   energy change -23 ± 4 kJ/mol
# COCC(C)=S
  C=C(C)S.C=O   energy change +47 ± 2 kJ/mol
  CO[C@H]1S[C@H]1C   energy change -11 ± 2 kJ/mol
  CO/C=C(\C)S   energy change +8 ± 2 kJ/mol
  C=C(S)COC   energy change +10 ± 2 kJ/mol
  COC1(C)CS1   energy change -13 ± 2 kJ/mol
  C=C(C)SOC   energy change +36 ± 2 kJ/mol
  CSC(C)C=O   energy change -75 ± 2 kJ/mol
  C.CC(=S)C=O   energy change -7 ± 2 kJ/mol
# C#CCC=S
  c1ccsc1   energy change -224 ± 1 kJ/mol
  C1=CCSC=1   energy change +93 ± 2 kJ/mol
  C=C=CC=S   energy change -31 ± 1 kJ/mol
  C#C/C=C/S   energy change -13 ± 2 kJ/mol
  S=CC1C=C1   energy change +62 ± 1 kJ/mol
  C#CC1CS1   energy change -6 ± 1 kJ/mol
# CC(C)(C)C(=S)CC(F)(F)F
  CC(C)(C)/C(S)=C/C(F)(F)F   energy change +11 ± 3 kJ/mol
  CC(C)(C)/C(S)=C\C(F)(F)F   energy change +33 ± 3 kJ/mol
  C=C(C)C.FC(F)(F)CC=S   energy change +103 ± 3 kJ/mol
  CC(C)(C)C(=S)C=C(F)F.F   energy change +114 ± 3 kJ/mol
  CC(C)(C)C1(C(F)(F)F)CS1   energy change +8 ± 3 kJ/mol
# O=C(O)C(=S)CCCO
  O=C1OC1(S)CCCO   energy change +104 ± 3 kJ/mol
  OCC/C=C(\[S-])C(O)=[OH+]   energy change +174 ± 3 kJ/mol
  O=C1SC1(O)CCCO   energy change +76 ± 3 kJ/mol
  O=C(O)C1CCCOS1   energy change -9 ± 3 kJ/mol